Calculated relative energies of isomers, kcal/mol (gas phase, electronic energies; best shapes found; from a machine-learned potential, ±0.4 kcal/mol)

CC1CC(=O)P1 < C/C=C/C(=O)P < C/C=C/C(O)=P < C/C=C/C1OP1 < C=C/C=C(\O)P < CCC1PC1=O < CC=C=C(O)P
0.0, 3.8, 7.4, 12.3, 13.6, 14.6, 30.1

CC(=N)CCP(C)C < C=C(N)CCP(C)C < CP(C)[C@H]1C[C@]1(C)N < CP(C)[C-]1CC1(C)[NH3+]
0.0, 3.4, 11.4, 76.9